Isomers, calculated energies in kcal/mol (electronic energies, gas phase; best shapes found; machine-learned potential)

isomer,energy
NC(=C\Cl)/C(=N\F)NO,0
NC(=C\Cl)/C(=N\O)NF,1 ± 1
[NH2+]=C(CCl)/C(=N/O)[N-]F,17 ± 1
[NH2+]=C(CCl)/C(=N\F)N[O-],24 ± 2

isomer,energy
C=Cc1occc1Cl,0
O=C=CC(Cl)=C1CC1,34 ± 1
O=C1CC(Cl)=C2CC12,42 ± 1
ClC1=C=CCOC=C1,44 ± 1
O=C/C=C(/Cl)C1=CC1,50 ± 1
O=CCC(Cl)=C1C=C1,57 ± 1

isomer,energy
CC1=C(S)C(C)C(=O)C1,0
C=C(C)/C(S)=C(/C)C=O,20 ± 1
C/C=C(S)\C(C)=C/C=O,22 ± 1
CCC(=O)CC(C)=C=S,23 ± 1
C[C@@H]1C(=S)[C@@]2(C)C[C@@]12O,38 ± 1
C[C@@H]1C(=S)[C@]2(C)C[C@]12O,39 ± 1
C=C1C[C@@]2(O)[C@@H](C)[C@@]12S,47 ± 1

isomer,energy
CCC1=CCCC1Cl,0
CCC1=C(Cl)CCC1,1 ± 1
C=CC(CC)C(=C)Cl,22 ± 1
CC/C=C1/CCC1Cl,25 ± 1
CC[C@@H]1[C@H]2CC[C@@]12Cl,33 ± 1

isomer,energy
CCC(N)(N)CC(C)=O,0
CCC(N)(N)/C=C(/C)O,6 ± 1
C=C(O)CC(N)(N)CC,12 ± 1

isomer,energy
CCC(C)(O)C(=O)NC,0
CCC(C)(O)/C(O)=N/C,16 ± 1
C/C=C(\C)C(O)(O)NC,23 ± 1
C=C(CC)C(O)(O)NC,26 ± 1
CC[C@@]1(C)O[C@]1(O)NC,33 ± 1